Loss of ethylene: 10 computed examples (gas phase, electronic energies; products apart; closed-shell steps only)

(barrier, reaction energy; kJ/mol)
- CCC(N)/N=C(\C)N → C=C.CC(N)/N=C\N: 295 ± 2, 119 ± 2
- CCOC#CC(=S)OC → C=C.COC(=S)C=C=O: 126 ± 3, -70 ± 3
- B[C@H]1C([C@H](O)C=C)=N[C@H]1C → BC1C(C)=N/C1=C/O.C=C: 349 ± 3, 98 ± 3
- C=C(CC)C(=O)OC → C=C.C=C=C(O)OC: 371 ± 1, 302 ± 1
- C=CC(C)(Cl)C(CC)CC → C=C.C=C(Cl)C(CC)CC: 497 ± 3, 99 ± 3
- CCNC(=S)ON → C=C.N=C(S)ON: 255 ± 2, 146 ± 2
- C/C=C/N(CC)C(C)=C=C=O → C=C.CC/C=N\C(C)=C=C=O: 294 ± 3, 127 ± 3
- C=CC(C=C)(C=N)C(C)O → C=C.C=C/C(C=N)=C(\C)O: 354 ± 9, 24 ± 3
- CCNC(=S)ON → C=C.NOC(N)=S: 349 ± 2, 102 ± 2
- C=N[C@](C)(CC)[C@@H](C)Cl → C/N=C(\C)C(C)Cl.C=C: 232 ± 3, 93 ± 3